Computed activation energies (gas phase, electronic energies; closed-shell steps only)

From C=C(C1CC1)[Si](C)(C)C

| product | barrier (eV) |
|---|---|
| C[Si](C)(C)C1=CCCC1 | 2.31 ± 0.09 |
| C=C(C)C(=C)[Si](C)(C)C | 3.12 ± 0.09 |
| C=C=CCC[Si](C)(C)C | 3.63 ± 0.03 |


From C=NC1=C(CF)CC1C

| product | barrier (eV) |
|---|---|
| C=N/C(=C\C)C(=C)CF | 1.51 ± 0.03 |
| C=C1CC(C)/C1=N/CF | 2.12 ± 0.03 |
| C=CCC(=C=NC)CF | 2.26 ± 0.03 |
| C/N=C1/[C@]2(CF)C[C@]12C | 3.15 ± 0.03 |
| C/N=C1\C(CF)=CC1C | 3.79 ± 0.03 |


From CC(C)(N)C(=O)OCl

| product | barrier (eV) |
|---|---|
| CC(C)(N)OC(=O)Cl | 0.85 ± 0.02 |


From C=CC(OC)C1CNC1

| product | barrier (eV) |
|---|---|
| C/C=C/C1CNC1.C=O | 2.09 ± 0.03 |
| C/C=C\C1CNC1.C=O | 2.15 ± 0.03 |
| CO[C@H]1C2CN(C2)[C@H]1C | 3.11 ± 0.03 |
| C=C=CC1CNC1.CO | 3.45 ± 0.03 |
| COC1CCN2CC1C2 | 4.39 ± 0.03 |


From FC(F)/C=C/C1CC1

| product | barrier (eV) |
|---|---|
| C=CC/C=C/C(F)F | 2.69 ± 0.09 |
| C=C(C)/C=C/C(F)F | 3.10 ± 0.09 |
| F.FC=C=CC1CC1 | 3.49 ± 0.02 |


From CC1=NOC1(C)C

| product | barrier (eV) |
|---|---|
| C=C(C)/C(C)=N\O | 2.63 ± 0.02 |


From CC#C/C=C(/OC(F)(F)F)C1CC1

| product | barrier (eV) |
|---|---|
| CC=C=CC(OC(F)(F)F)=C1CC1 | 2.59 ± 0.04 |


From CC(=O)C([SiH3])OC(O)=C=CF

| product | barrier (eV) |
|---|---|
| C#CC(=O)OC([SiH3])C(C)=O.F | 0.96 ± 0.03 |
| CC(=O)C([SiH3])OC(=O)/C=C/F | 1.31 ± 0.03 |
| C[C@]1(O)/C(=C\F)C(=O)O[C@@H]1[SiH3] | 1.54 ± 0.03 |
| C=C1O[C@](O)(/C=C/F)O[C@@H]1[SiH3] | 1.80 ± 0.03 |
| CC(=O)C=[SiH2].O=C(O)/C=C/F | 1.85 ± 0.03 |
| C[C@]1(O)OC(=C=CF)O[C@@H]1[SiH3] | 1.94 ± 0.03 |


From CC[C@](C)(S)[C@H](C)C(C)=N

| product | barrier (eV) |
|---|---|
| CC[C@]1(C)S[C@@](C)(N)[C@H]1C | 1.32 ± 0.03 |
| C/C=C(\C)N.C=C(S)CC | 2.44 ± 0.03 |
| CCC(C)(S)/C(C)=C(\C)N | 2.95 ± 0.03 |


From CO[C@H](Cl)[C@](C)(S)OC

| product | barrier (eV) |
|---|---|
| CO.COC(Cl)C(C)=S | 1.75 ± 0.03 |
| C.COC(=S)C(Cl)OC | 3.83 ± 0.09 |
| COC(OC)C(C)=S.Cl | 4.21 ± 0.03 |


From CO/C(=C\OC(C)=O)C1CC1

| product | barrier (eV) |
|---|---|
| COC1=CCCC1OC(C)=O | 2.34 ± 0.09 |
| C=CC/C(=C/OC(C)=O)OC | 2.75 ± 0.02 |
| C=C(C)/C(=C/OC(C)=O)OC | 3.10 ± 0.09 |
| CC(=O)OC(C)C(=O)C1CC1 | 3.17 ± 0.02 |
| C=C=O.CO/C(=C\O)C1CC1 | 3.24 ± 0.02 |


From OC1=CCOC(CS)O1

| product | barrier (eV) |
|---|---|
| C=CC(=O)O.O=CCS | 1.09 ± 0.03 |
| O=C=CCOC(O)CS | 2.13 ± 0.03 |
| O=C1CCOC(CS)O1 | 2.26 ± 0.03 |